Lowest calculated barriers found (gas phase, electronic energies; products apart; closed-shell steps only; machine-learned potential, ±0.7 kcal/mol)

reactant: NCCc1ccc(N)cc1
product: C=Cc1ccc(N)cc1.N
barrier: 68.6 kcal/mol
reaction energy: 12.8 kcal/mol

reactant: NCCc1ccc(N)cc1
product: N=C1C=CC(CCN)=CC1
barrier: 83.3 kcal/mol
reaction energy: 27.8 kcal/mol

reactant: NCCc1ccc(N)cc1
product: NC1=C[C@H]2NCC[C@@H]2C=C1
barrier: 86.8 kcal/mol
reaction energy: 29.2 kcal/mol

reactant: NCCc1ccc(N)cc1
product: N[C@H]1C[C@@]12C=C[C@H](N)C=C2
barrier: 92.5 kcal/mol
reaction energy: 43.1 kcal/mol

reactant: NCCc1ccc(N)cc1
product: NC12C=CC(=CC1)CCN2
barrier: 115.6 kcal/mol
reaction energy: 59.1 kcal/mol